Substituent effects on [R]CN=C=S with formic acid (addition), computed (electronic energies, gas phase; relative to separate molecules; closed-shell steps only; lowest routes found; ±0.03 eV)

R = methyl: CCN=C=S.O=CO → C/C=N\C(=S)C(O)O

R,barrier / eV,reaction energy / eV
methylsulfonyl,2.36,0.80
chloro,2.45,0.46
methoxy,2.54,0.20
trifluoromethoxy,2.56,0.45
methyl,2.56,0.55